Calculated relative energies of isomers, kcal/mol (gas phase, no zero-point energy; best shapes found; from a machine-learned potential, ±0.8 kcal/mol)

| isomer | energy |
|---|---|
| C/C=C\C1=NCOCSC1O | 0.0 |
| CCC#CC(O)SCOC=N | 13.4 |
| CC=C=C1NCOCSC1O | 13.8 |
| C=NC(=C=CC)C(O)SCO | 20.4 |
| CC=C=C(C=O)NCOCS | 21.0 |
| CC#C/C(=C\O)NCOCS | 26.0 |

---

| isomer | energy |
|---|---|
| CCCC(=O)N([O-])C(C)=[NH2+] | 0.0 |
| C=C(N)N(O)C(=O)CCC | 4.7 |
| CCCC(=O)N1OC1(C)N | 10.6 |